Loss of hydrogen cyanide: 6 computed examples (gas phase, no zero-point energy; closed-shell steps only)

(barrier; kJ/mol)
C=NSC1=CNCP1>>C#N.S=C1CNCP1  158 ± 2
C=NC(O)(CO)C(=O)C(C)=O>>C#N.CC(=O)/C(O)=C(/O)CO  183 ± 3
C=CC(=C=CN=C)CN>>C#CC(C=C)CN.C#N  213 ± 3
CCC(C#N)C#N>>C#N.C/C=C\C#N  389 ± 9
N=C[C@@H]1CCC[C@H]1F>>C#N.FC1CCCC1  424 ± 3
CC1(CC=N)CCS1>>C#N.CC1(C)CCS1  427 ± 3